[1,3] hydrogen shift, calculated reaction energy and barrier (gas phase, electronic energies; closed-shell steps only; from a machine-learned potential)

reaction energy, barrier in kcal/mol
COC1=CCNC1=O | COC1=CCN=C1O | 10.5 ± 0.6 | 54.2 ± 0.6
CC(C)/C=C/N | CC(C)CC=N | -2.0 ± 0.4 | 66.7 ± 0.4
S=NC1C=C2OC=C2O1 | S/N=C1\C=C2OC=C2O1 | -24.5 ± 2.1 | 48.6 ± 2.1
CP1[C@@H](S)N2C[C@@H]21 | CP1C([S-])[NH+]2CC21 | 16.2 ± 0.5 | 29.5 ± 0.5
CN/C=C/PC(C)=S | CN/C=C/P=C(\C)S | 1.2 ± 0.6 | 34.8 ± 0.6
CC(=O)O/C=C/N | CC(=O)OCC=N | -3.0 ± 0.5 | 63.6 ± 0.5